Computed reactant, transition state and product (gas phase, electronic energies; ±3 kJ/mol)

C/C=N/CON1C=CC1 → C=C/C=N/OC/N=C/C (ring opening)

19
reactant, positions in Å
C 2.73 2.00 -0.24
C 2.26 0.59 -0.31
N 1.04 0.29 -0.47
C 0.72 -1.12 -0.54
O -0.31 -1.44 0.37
N -1.55 -0.94 -0.16
C -2.65 -1.54 0.52
C -3.18 -0.40 0.97
C -1.98 0.37 0.47
H 3.27 2.17 0.69
H 3.42 2.21 -1.06
H 1.88 2.68 -0.30
H 3.02 -0.20 -0.21
H 1.56 -1.76 -0.25
H 0.39 -1.36 -1.55
H -2.90 -2.59 0.50
H -4.14 -0.11 1.36
H -1.26 0.67 1.23
H -2.12 1.16 -0.26

19
transition state, 78 kJ/mol above the reactant
C 2.89 1.69 -0.77
C 2.26 0.34 -0.85
N 1.01 0.17 -0.74
C 0.52 -1.18 -0.86
O -0.27 -1.51 0.26
N -1.55 -0.94 0.10
C -2.39 -1.41 1.07
C -3.10 -0.30 1.42
C -2.23 0.73 0.94
H 3.61 1.71 0.05
H 3.43 1.91 -1.68
H 2.13 2.44 -0.60
H 2.93 -0.51 -1.02
H 1.33 -1.92 -0.87
H -0.08 -1.26 -1.76
H -2.38 -2.44 1.40
H -4.13 -0.20 1.74
H -1.25 0.83 1.37
H -2.60 1.62 0.43

19
product, -95 kJ/mol relative to the reactant
C 3.66 0.85 -0.35
C 2.68 -0.22 -0.65
N 1.42 -0.02 -0.58
C 0.58 -1.14 -0.93
O -0.34 -1.41 0.10
N -1.41 -0.52 0.00
C -2.18 -0.64 1.02
C -3.38 0.20 1.14
C -3.56 1.36 0.49
H 4.33 0.53 0.45
H 4.28 1.05 -1.22
H 3.15 1.76 -0.05
H 3.08 -1.20 -0.95
H 1.14 -2.07 -1.05
H 0.04 -0.90 -1.85
H -1.95 -1.36 1.79
H -4.14 -0.16 1.82
H -2.80 1.75 -0.17
H -4.47 1.92 0.62

Bond lengths, start to saddle to product (Å; atoms in order): N6–C9 1.52, 1.99, 2.89


CNC1(S)CC1 → C[NH2+]C1([S-])CC1 ([1,3] hydrogen shift)

15
reactant, positions in Å
C -1.13 -1.62 0.11
N 0.20 -1.09 -0.17
C 0.24 0.33 -0.31
S -0.44 0.95 -1.85
C -0.01 1.24 0.87
C 1.38 1.07 0.30
H -1.59 -1.20 1.01
H -1.07 -2.70 0.21
H -1.78 -1.39 -0.74
H 0.86 -1.38 0.54
H 0.47 0.38 -2.65
H -0.23 0.76 1.81
H -0.51 2.19 0.70
H 2.09 0.49 0.88
H 1.81 1.89 -0.26

15
transition state, 129 kJ/mol above the reactant
C -1.00 -1.56 0.02
N 0.23 -0.93 -0.48
C 0.26 0.55 -0.39
S -0.14 0.97 -2.09
C -0.17 1.27 0.85
C 1.30 1.21 0.46
H -1.11 -1.43 1.10
H -0.98 -2.62 -0.21
H -1.84 -1.09 -0.49
H 1.07 -1.37 -0.11
H 0.13 -0.65 -1.74
H -0.47 0.69 1.71
H -0.70 2.19 0.71
H 1.94 0.59 1.06
H 1.76 2.10 0.05

15
product, 82 kJ/mol relative to the reactant
C -1.17 -1.48 -0.25
N 0.20 -0.91 -0.34
C 0.20 0.60 -0.38
S -0.43 1.16 -1.91
C -0.00 1.22 0.97
C 1.38 1.19 0.35
H -1.58 -1.21 0.72
H -1.13 -2.55 -0.37
H -1.74 -1.00 -1.04
H 0.79 -1.28 0.41
H 0.60 -1.17 -1.24
H -0.17 0.58 1.83
H -0.54 2.15 0.98
H 2.11 0.53 0.80
H 1.78 2.09 -0.08

Bond lengths, start to saddle to product (Å; atoms in order): S4–H11 1.34, 1.67, 2.64; N2–H11 2.89, 1.30, 1.02


CC1=CO[C@@H](N=N)O[C@@H]1C → C/C=C(\C)C=O.N=NC=O (retro-[4+2] cycloaddition)

20
reactant, positions in Å
C -0.89 0.50 -1.92
C -0.03 0.06 -0.78
C 1.28 -0.12 -0.92
O 2.13 -0.47 0.11
C 1.52 -0.41 1.38
N 1.48 0.98 1.93
N 2.09 1.87 1.34
O 0.25 -0.93 1.39
C -0.66 -0.17 0.57
C -1.94 -0.98 0.53
H -1.42 1.42 -1.66
H -0.29 0.70 -2.80
H -1.64 -0.25 -2.18
H 1.81 -0.01 -1.85
H 2.14 -0.99 2.05
H 2.56 1.49 0.49
H -0.85 0.79 1.06
H -2.27 -1.17 1.54
H -1.77 -1.93 0.03
H -2.72 -0.43 0.00

20
transition state, 149 kJ/mol above the reactant
C -0.80 -0.46 -2.17
C -0.05 0.11 -1.01
C 1.34 0.18 -1.03
O 2.05 0.37 0.02
C 1.42 -0.65 1.50
N 1.58 0.28 2.61
N 1.95 1.45 2.45
O 0.27 -1.05 1.23
C -0.64 0.33 0.24
C -2.08 0.02 0.50
H -1.69 0.13 -2.41
H -0.17 -0.49 -3.06
H -1.13 -1.48 -1.98
H 1.87 -0.05 -1.95
H 2.27 -1.33 1.42
H 2.12 1.62 1.44
H -0.20 1.09 0.87
H -2.29 0.04 1.56
H -2.35 -0.95 0.10
H -2.69 0.78 0.01

20
product, 56 kJ/mol relative to the reactant
C -0.72 -0.71 -2.20
C -0.15 0.17 -1.12
C 1.32 0.31 -1.09
O 1.96 0.82 -0.20
C 1.80 -1.24 2.18
N 2.16 -0.24 3.15
N 1.95 0.95 2.85
O 0.69 -1.35 1.73
C -0.87 0.80 -0.18
C -2.34 0.74 0.01
H -1.70 -0.37 -2.53
H -0.06 -0.73 -3.07
H -0.83 -1.74 -1.85
H 1.85 -0.09 -1.98
H 2.62 -1.94 1.98
H 1.58 1.02 1.88
H -0.31 1.40 0.53
H -2.56 0.16 0.91
H -2.85 0.27 -0.83
H -2.75 1.74 0.16

Bond lengths, start to saddle to product (Å; atoms in order): O4–C5 1.40, 1.91, 3.15; O8–C9 1.43, 1.93, 3.27